Retro-[2+2] cycloaddition: 12 computed examples (gas phase, no zero-point energy; products apart; closed-shell steps only)

barrier, reaction energy in kcal/mol
CO[C@@]1(Cl)C[C@H](O)O1 | C=CO.COC(=O)Cl | 38.8 ± 0.6 | -0.6 ± 0.6
NC(=O)C(=O)C(=O)C1CCC1 | C=C.C=CC(=O)C(=O)C(N)=O | 58.6 ± 2.1 | 23.0 ± 0.8
O=C=C(CB(O)O)C1CCC1 | C=C.C=CC(=C=O)CB(O)O | 73.2 ± 2.1 | 17.1 ± 0.8
NO[C@@H]1C=N[C@@]1(Br)C=O | C#N.NO/C=C(\Br)C=O | 41.2 ± 2.1 | -6.6 ± 0.6
S=CCC1=CCO1 | C#CCC=S.C=O | 76.0 ± 0.6 | 22.4 ± 0.5
O=C(F)C1=NCC1 | C=C.N#CC(=O)F | 54.2 ± 2.1 | 10.8 ± 0.5
CN(N)C1CSC1=N | C=CN(C)N.N=C=S | 64.7 ± 0.6 | 11.2 ± 0.6
NC1(N)CCO1 | C=C.NC(N)=O | 51.2 ± 0.4 | -14.4 ± 0.4
CC1CC(C(Br)=C=S)=N1 | C=CC.N#CC(Br)=C=S | 58.2 ± 2.1 | 9.3 ± 0.6
O=C=C(CC1CCC1)C(F)(F)F | C=C.C=CCC(=C=O)C(F)(F)F | 69.0 ± 2.2 | 24.1 ± 0.8
C[C@@H]1OC[C@@]1(C)CF | C/C=C(\C)CF.C=O | 64.9 ± 0.6 | 12.4 ± 0.6
COC1CON1 | C=O.COC=N | 38.5 ± 2.0 | -38.3 ± 0.4